Calculated reactions, lowest barriers found (gas phase, no zero-point energy; reactants and products apart; ±0.6 kcal/mol)

reactant: CO[C@H]1C=C(C)[C@@H](C)CO1
product: C=O.C[C@H]1C=COC[C@@H]1C
reaction energy: 15 kcal/mol
barrier: 54 kcal/mol

reactant: CO[C@H]1C=C(C)[C@@H](C)CO1
product: C=C(C)/C(C)=C\C(O)OC
reaction energy: 11 kcal/mol
barrier: 77 kcal/mol

reactant: C[BH2-]/[O+]=C(\C)P(C)C
product: CBOC(C)P(C)C
reaction energy: -39 kcal/mol
barrier: 16 kcal/mol

reactant: C[BH2-]/[O+]=C(\C)P(C)C
product: C=C(OBC)P(C)C.[H][H]
reaction energy: -3 kcal/mol
barrier: 27 kcal/mol

reactant: C[BH2-]/[O+]=C(\C)P(C)C
product: BOC(C)(C)P(C)C
reaction energy: -28 kcal/mol
barrier: 29 kcal/mol

reactant: C[BH2-]/[O+]=C(\C)P(C)C
product: BOC(=C)P(C)C.C
reaction energy: -7 kcal/mol
barrier: 41 kcal/mol

reactant: CN(C)[SiH2]F.NC(N)=C=CO
product: CN(C)[Si@H](F)[NH2+][C@@H](N)/[C-]=C/O
reaction energy: 10 kcal/mol
barrier: 37 kcal/mol

reactant: CN(C)[SiH2]F.NC(N)=C=CO
product: CC(O)C(=C(N)N)N(C)[SiH2]F
reaction energy: -41 kcal/mol
barrier: 78 kcal/mol

reactant: CN(C)[SiH2]F.NC(N)=C=CO
product: C/C(=C\O)C(N)(N)N(C)[SiH2]F
reaction energy: -39 kcal/mol
barrier: 85 kcal/mol